Partners for COC(=O)/C=C/c1cccs1: lowest calculated barriers found (electronic energies, gas phase; relative to separate molecules; machine-learned potential, ±1 kcal/mol)

- ozone → COC(=O)[C@@H]1OOO[C@H]1c1cccs1 (barrier 3.1 kcal/mol, reaction energy -46.9 kcal/mol)
- formonitrile oxide → COC(=O)[C@@H]1ON=C[C@H]1c1cccs1 (barrier 12.3 kcal/mol, reaction energy -36.9 kcal/mol)
- furan → COC(=O)[C@@H]1[C@@H](c2cccs2)[C@@H]2C=C[C@H]1O2 (barrier 20.6 kcal/mol, reaction energy -8.8 kcal/mol)
- vinyl alcohol → COC(=O)CC(CC=O)c1cccs1 (barrier 26.1 kcal/mol, reaction energy -27.0 kcal/mol)
- hydrogen fluoride → COC(O)(F)/C=C/c1cccs1 (barrier 31.5 kcal/mol, reaction energy 5.9 kcal/mol)
- hydrogen sulfide → COC(O)(S)/C=C/c1cccs1 (barrier 35.6 kcal/mol, reaction energy 10.2 kcal/mol)